Calculated reaction energies (electronic energies, gas phase; products apart, ions in contact; closed-shell steps only; ±3 kJ/mol)

C[C@H](N(O)N(C)C)[C@](C)(N)Cl

| product | reaction energy (kJ/mol) |
|---|---|
| CC(=[NH2+])C(C)N(O)N(C)C.[Cl-] | 8 |
| C/C(=N\N(C)C)C(C)(N)Cl.O | -103 |

* * *

CC(=O)NCC(=O)/C=C(\[O-])CNC(C)=O

| product | reaction energy (kJ/mol) |
|---|---|
| CC(=O)N/C=C(\[O-])CC(=O)CNC(C)=O | 42 |